Isomers by computed energy, kcal/mol (electronic energies, gas phase; best shapes found; from a machine-learned potential, ±0.6 kcal/mol)

N/C(Cl)=C(/C=O)NS < NC(Cl)/C(C=O)=N/S < NC(Cl)/C(=C/O)N=S
0.0, 6.2, 14.9

C=NC(CCN)OC < COC1CCNN1C < COC1CNN(C)C1
0.0, 11.3, 14.0

C=C(Cl)C1=CCCCO1 < C=CO/C(C=C)=C(\C)Cl < C=CO/C(=C/C)C(=C)Cl < C=COC1=CCC1(C)Cl
0.0, 20.3, 24.6, 26.3

C=CCC(=O)C=C=CC < CC=C=C1C(=O)CC1C < C=CCC(=O)C#CCC < C=CC#CC(C)CC=O < CC=C=CC(C)C=C=O < CC=C=C1C(O)=CC1C < CC1CC(O)=C1C1=CC1
0.0, 0.7, 3.8, 4.6, 5.9, 15.4, 29.9

NC1(CCl)CCCC1 < N[C@H]1CCC[C@H]1CCl < N=CCCCCCCl < CCCC(C=N)CCl
0.0, 3.1, 14.2, 16.3

CCSCCS[C]C=N < CCSCCSC1=CN1 < CC[S+]1CCS[C-]2NC21
0.0, 12.8, 33.4

C=C(CCC)SC(N)=O < C=C1C[C@H](C)[C@@](N)(O)S1 < CCCC(=S)CC(=N)O < C=C(CCC)SC(=N)O
0.0, 5.1, 9.6, 14.0

C[C@H]1CC[C@H](C)C1=N < C[C@H]1CC[C@@H](C)C1=N < CC1=C(N)C(C)CC1 < CCCCC(C)=C=N
0.0, 0.6, 1.1, 27.1

CC(=O)C(C)OS(C)(=O)=O < C/C(O)=C(\C)OS(C)(=O)=O < C=C(O)C(C)OS(C)(=O)=O < C=S1(=O)OC(C)C(C)(O)O1 < C=S(=O)(O)OC(C)C(C)=O < C=C1OS(C)(=O)(O)OC1C
0.0, 8.6, 13.0, 42.5, 45.1, 52.3

NC(/C=N\O)=C\O < N=C(/C=N/O)CO < N/C(=C/N=O)CO < NC(=C=NO)CO
0.0, 1.5, 11.2, 23.7